Easiest reactions found, calculated (electronic energies, gas phase; reactants and products apart; closed-shell steps only)

reaction, reaction energy, barrier (eV)
C#CP(C(C)C)C(C)CC>>C=C=PC(C)CC.C=CC,1.14 ± 0.03,2.31 ± 0.03
C#CP(C(C)C)C(C)CC>>C/C=C/C.C=C=PC(C)C,1.04 ± 0.03,2.33 ± 0.03
C#CP(C(C)C)C(C)CC>>CC1C(C)P2(C(C)C)=CC12,1.53 ± 0.03,3.75 ± 0.09
O=C1CCONCC1=O>>O=C1CN2OCCC12O,0.42 ± 0.03,2.22 ± 0.03
O=C1CCONCC1=O>>C=CC(=O)C(=O)CNO,0.34 ± 0.03,2.96 ± 0.03
O=C1CCONCC1=O>>O=C1CCONC=C1O,-0.05 ± 0.03,3.03 ± 0.03
O=C1CCONCC1=O>>N=CC(=O)C(=O)CCO,-1.18 ± 0.03,3.15 ± 0.03
O=C1CCONCC1=O>>C=CONCC=O.[C-]#[O+],0.93 ± 0.03,3.40 ± 0.03
[SiH3]COC(S)Br>>Br.[SiH3]COC=S,0.19 ± 0.02,1.02 ± 0.02
[SiH3]COC(S)Br>>OC[SiH3].S=CBr,0.74 ± 0.02,1.78 ± 0.02
[SiH3]COC(S)Br>>BrC1OC[SiH2]S1.[H][H],-0.30 ± 0.02,2.19 ± 0.02
[SiH3]COC(S)Br>>COC(Br)S[SiH3],-0.78 ± 0.02,2.66 ± 0.02
[SiH3]COC(S)Br>>C[SiH2]OC(S)Br,-1.98 ± 0.02,2.67 ± 0.02
CC1=NN(CCO)C(C)C1>>CC1=CC(C)[NH+](CCO)[N-]1,1.48 ± 0.03,2.46 ± 0.03
CC1=NN(CCO)C(C)C1>>C=CN1N=C(C)CC1C.O,0.48 ± 0.03,3.21 ± 0.03
CC1=NN(CCO)C(C)C1>>C=O.CC1=NN(C)C(C)C1,0.99 ± 0.03,4.26 ± 0.03
CC1=NN(CCO)C(C)C1>>C=C=NN(CCO)C(C)C,1.72 ± 0.03,5.02 ± 0.03
C=C=C(C)N(C)C(C)O>>C=C/C(C)=N/C.CC=O,-0.23 ± 0.03,1.03 ± 0.03
C=C=C(C)N(C)C(C)O>>C=C/C(C)=N\C.CC=O,-0.21 ± 0.03,1.68 ± 0.03
C=C=C(C)N(C)C(C)O>>C=C=C(C)NC.CC=O,0.52 ± 0.03,1.83 ± 0.03
C=C=C(C)N(C)C(C)O>>C=C=C(C)N(C)C=C.O,0.59 ± 0.03,2.36 ± 0.03
ClOC1=CC1.SC1OCO1>>ClOC1(SC2OCO2)CC1,-2.24 ± 0.03,1.38 ± 0.03